Isomers by computed energy, kcal/mol (electronic energies, gas phase; best shapes found; from a machine-learned potential, ±0.6 kcal/mol)

CC1CCSC(=N)C1 < CC1C=C(N)SCC1 ≈ CC(CC#N)CCS < CC(C)CCSC#N < C=CC(C)CC(N)=S < C=CC(C)CC(=N)S < C=CCCSC(=C)N
0, 5, 5, 8, 10, 21, 29